Calculated relative energies of isomers, eV (gas phase, electronic energies; best shapes found; machine-learned potential, ±0.02 eV)

| isomer | energy |
|---|---|
| NCCC(=O)NO | 0.00 |
| NCC/C(O)=N\O | 0.32 |
| NC/C=C(\O)NO | 0.94 |
| NC/C=C(/O)NO | 1.11 |
| ONC1(O)CCN1 | 1.12 |